Computed reactant, transition state and product (gas phase, no zero-point energy; from a machine-learned potential, ±3 kJ/mol)

NC1=CN(N)OCO1 → C=O.N/N=C/C(N)=O (retro-[4+2] cycloaddition)

Start (Å)
N 2.104 -1.212 0.561
C 0.959 -0.443 0.394
C -0.128 -0.796 -0.307
N -1.237 0.098 -0.498
N -1.657 0.020 -1.818
O -0.681 1.466 -0.311
C -0.123 1.501 0.953
O 1.097 0.765 0.996
H 2.433 -1.200 1.515
H 1.996 -2.154 0.222
H -0.267 -1.785 -0.707
H -2.471 0.610 -1.914
H -0.924 0.352 -2.442
H 0.133 2.531 1.172
H -0.812 1.081 1.688

Saddle point (Å), 19 kJ/mol above the start
N 2.137 -1.131 0.536
C 0.912 -0.506 0.464
C -0.039 -0.819 -0.464
N -1.204 -0.086 -0.413
N -1.922 -0.201 -1.545
O -0.483 1.584 -0.389
C -0.131 1.636 0.887
O 0.773 0.488 1.315
H 2.623 -0.953 1.400
H 2.138 -2.099 0.267
H 0.173 -1.453 -1.313
H -2.717 0.416 -1.520
H -1.381 -0.100 -2.396
H 0.497 2.505 1.081
H -0.954 1.552 1.601

Product (Å), -158 kJ/mol from the start
N 2.455 -1.370 0.847
C 1.353 -0.566 0.799
C 0.507 -0.776 -0.408
N -0.547 -0.062 -0.512
N -1.368 -0.225 -1.564
O -2.266 2.425 -0.471
C -1.625 2.139 0.516
O 1.113 0.266 1.650
H 2.999 -1.347 1.689
H 2.544 -2.165 0.244
H 0.802 -1.507 -1.162
H -1.945 0.593 -1.693
H -0.951 -0.585 -2.412
H -0.602 2.501 0.675
H -2.043 1.510 1.313

Changing bonds at start, saddle and product (Å; atoms numbered as listed): N4–O6 1.49, 1.82, 3.02; C7–O8 1.42, 1.52, 3.51


CCC/C(Cl)=C(\CCl)NO → CCCC(O)(Cl)C(=N)CCl ([1,3] shift of a group)

Start (Å)
C 1.075 -0.592 3.080
C 0.830 -0.881 1.606
C -0.411 -0.155 1.086
C -0.730 -0.489 -0.336
Cl -1.403 -2.086 -0.546
C -0.596 0.300 -1.414
C 0.017 1.653 -1.328
Cl -1.237 2.940 -1.322
N -1.131 -0.040 -2.669
O -0.206 0.246 -3.721
H 1.217 0.476 3.251
H 1.961 -1.109 3.442
H 0.227 -0.915 3.684
H 0.705 -1.953 1.452
H 1.694 -0.577 1.013
H -0.283 0.922 1.187
H -1.271 -0.421 1.702
H 0.637 1.836 -2.198
H 0.605 1.777 -0.428
H -1.305 -1.036 -2.721
H -0.710 0.833 -4.289

Saddle point (Å), 187 kJ/mol above the start
C 1.150 -0.387 2.695
C 0.723 -0.681 1.266
C -0.630 -0.031 0.939
C -1.062 -0.343 -0.447
Cl -1.843 -1.850 -0.650
C -0.938 0.517 -1.560
C -0.356 1.886 -1.361
Cl -1.523 2.992 -0.568
N -1.101 0.136 -2.798
O 0.805 -1.009 -2.127
H 1.230 0.688 2.865
H 2.118 -0.834 2.912
H 0.429 -0.784 3.409
H 0.643 -1.757 1.104
H 1.464 -0.313 0.555
H -0.562 1.050 1.066
H -1.383 -0.397 1.639
H -0.125 2.302 -2.333
H 0.535 1.867 -0.741
H -1.444 -0.823 -2.824
H 1.550 -1.500 -2.510

Product (Å), -157 kJ/mol from the start
C 0.534 -0.625 2.893
C 0.719 -0.974 1.423
C -0.156 -0.093 0.541
C -0.077 -0.401 -0.951
Cl -0.742 -2.075 -1.213
C -0.888 0.599 -1.784
C -0.305 1.985 -1.896
Cl -0.940 3.056 -0.607
N -1.981 0.372 -2.381
O 1.219 -0.345 -1.449
H 0.793 0.417 3.083
H 1.159 -1.249 3.528
H -0.503 -0.770 3.195
H 0.475 -2.024 1.256
H 1.772 -0.840 1.161
H 0.136 0.951 0.667
H -1.200 -0.174 0.847
H -0.619 2.416 -2.839
H 0.775 1.987 -1.807
H -2.270 -0.597 -2.247
H 1.782 -0.890 -0.891

Changing bonds at start, saddle and product (Å; atoms numbered as listed): N9–O10 1.43, 2.32, 3.41; C4–O10 3.50, 2.60, 1.39